Loss of hydrogen cyanide: 10 computed examples (electronic energies, gas phase; closed-shell steps only; from a machine-learned potential, ±0.6 kcal/mol)

barrier in kcal/mol
C=NCC#CSC(C)=S → C#N.C=C=CSC(C)=S: 44.1
CC(C)=C(C)N(C)C=N → C#N.C/N=C(\C)C(C)C: 44.6
CC(C)(C)NC(=N)C=N → C#N.CC(C)(C)N[C]N: 45.8
C=CP(N=C)OC(C)F → C#N.C/C=P/OC(C)F: 46.8
C=NN(C#CC=O)C(=O)CN → C#N.NC/C(O)=N/C#CC=O: 54.0
CN(C=N)C(=O)C=O → C#N.C/N=C(\O)C=O: 58.6
CC(C)=C(C)N(C)C=N → C#N.CNC(C)=C(C)C: 65.6
C[C@@H](NC=N)[C@](C)(N)O → C#N.C[C@@H](N)[C@](C)(N)O: 70.4
COC1(C#N)C=CC1 → C#N.COC1=CC=C1: 73.8
CC(CBr)OCCC=N → C#N.CCOC(C)CBr: 102.1